Loss of hydrogen sulfide, calculated barrier and reaction energy (electronic energies, gas phase; products apart; closed-shell steps only)

(barrier, reaction energy; kJ/mol)
CCNC(O)(S)CN>>CCNC(=O)CN.S  99 ± 2  -35 ± 2
CPC(N)S>>CPC=N.S  171 ± 2  +82 ± 1
CPC(N)S>>C/P=C/N.S  189 ± 2  +69 ± 1
S[C@H]1CSN[C@H]1S>>S.SC1C=NSC1  197 ± 2  +37 ± 2
CCO[C@](C)(Cl)[C@@H](N)S>>CCOC(C)(Cl)C=N.S  208 ± 3  +75 ± 3
OCC1(S)CCO1>>O/C=C1\CCO1.S  266 ± 2  +109 ± 2
COCC(C)CS>>C=C(C)COC.S  299 ± 2  +85 ± 2
C=C1CC(S)(C/C=C/C)C1>>C=C1CC(=C/C=C/C)C1.S  306 ± 3  +80 ± 3
S[C@H]1CSN[C@H]1S>>S.SC1=CNSC1  307 ± 2  +80 ± 2
CCC(CCS)C(=N)O>>C=CC(CC)C(=N)O.S  331 ± 3  +85 ± 3